Substituent effects on [R]C1=CC(=O)OC1=O with 1,3-butadiene ([4+2] cycloaddition), calculated (electronic energies, gas phase; relative to separate molecules; lowest routes found)

R = oxiranyl: C=CC=C.O=C1C=C(C2CO2)C(=O)O1 → O=C1C=C([C@H]2CO2)[C@@]2(CC=CCO2)O1

| R | barrier (kJ/mol) | reaction energy (kJ/mol) |
|---|---|---|
| chloro | 116 ± 4 | -81 ± 4 |
| difluoromethyl | 124 ± 4 | -81 ± 4 |
| oxiranyl | 127 ± 2 | -71 ± 2 |
| methyl | 129 ± 2 | -69 ± 2 |
| H | 131 ± 2 | -71 ± 2 |